Easiest reactions found, calculated (gas phase, electronic energies; products apart; from a machine-learned potential)

{
  "reactant": "COC(C=C=S)N=O",
  "reactions_kcal_mol": [
    {
      "product": "C#CSO/N=C/OC",
      "barrier": 40.8,
      "reaction_energy": 12.9,
      "error": 0.6,
      "type": "[3,3] sigmatropic shift"
    },
    {
      "product": "C=O.O/N=C/C=C=S",
      "barrier": 42.6,
      "reaction_energy": -8.2,
      "error": 0.6,
      "type": "loss of formaldehyde"
    },
    {
      "product": "COC(C#C[S-])[NH+]=O",
      "barrier": 45.6,
      "reaction_energy": 26.6,
      "error": 2.1,
      "type": "[1,3] hydrogen shift"
    },
    {
      "product": "C=O.O=N/C=C/C=S",
      "barrier": 52.8,
      "reaction_energy": 5.1,
      "error": 2.1,
      "type": "loss of formaldehyde"
    },
    {
      "product": "CO/C(C=C=S)=N/O",
      "barrier": 63.3,
      "reaction_energy": -26.8,
      "error": 0.6,
      "type": "[1,3] hydrogen shift"
    }
  ]
}